Calculated reactions, lowest barriers found (gas phase, no zero-point energy; products apart; closed-shell steps only; machine-learned potential, ±2 kJ/mol)

Start: C=C1CCOCC1N
→ C=C1C=COCC1.N: ΔE 31 kJ/mol   activation energy 313 kJ/mol
→ C=C(N)C(=C)CCO: ΔE 24 kJ/mol   activation energy 327 kJ/mol
→ C[C@]12CCOC[C@H]1N2: ΔE 38 kJ/mol   activation energy 328 kJ/mol
→ C=CC(=C)C(N)CO: ΔE 37 kJ/mol   activation energy 331 kJ/mol
→ C=CCCOCC=N: ΔE 81 kJ/mol   activation energy 437 kJ/mol
→ C=C(C=N)CCOC: ΔE 62 kJ/mol   activation energy 512 kJ/mol